Calculated reaction energies (gas phase, electronic energies; products apart)

Reactions of O=C(CS)N(O)S
1. ON(S)C1(O)CS1; energy change 0.76 ± 0.02 eV
2. O.O=C(CS)N=S; energy change 0.02 ± 0.09 eV
3. O=NC(=O)CS.S; energy change 1.27 ± 0.09 eV
4. O/C(=C\S)N(O)S; energy change 0.87 ± 0.02 eV
5. O=CCS.ON=S; energy change 1.35 ± 0.02 eV